Easiest reactions found, calculated (electronic energies, gas phase; reactants and products apart; closed-shell steps only; machine-learned potential, ±3 kJ/mol)

# CCC(O)/C(C)=C\C(C)=C=N

| product | barrier (kJ/mol) | reaction energy (kJ/mol) |
|---|---|---|
| C=C.CC(=C=N)C/C(C)=C\O | 275 | 114 |

# C=C(S)/N=C(/C)CC

| product | barrier (kJ/mol) | reaction energy (kJ/mol) |
|---|---|---|
| C/C=C(C)/N=C(\C)S | 155 | -13 |
| CC/C(C)=N\C(C)=S | 207 | -45 |
| C=C(C)/N=C(/S)CC | 313 | -10 |

# C/N=C\CF.N=C=C1CC1=O

| product | barrier (kJ/mol) | reaction energy (kJ/mol) |
|---|---|---|
| C=N[C@@H](CF)C(=N)[C@H]1CC1=O | 137 | -159 |
| C=N[C@@H](CF)C(=N)[C@@H]1CC1=O | 154 | -165 |